Computed reactions, easiest found (gas phase, no zero-point energy; reactants and products apart; ±0.6 kcal/mol)

reactant: C=C1PC(=C)S1.SC1=COC1
product: C=C1P[C@](C)([C@@H]2OCC2=S)S1
barrier: 15.6 kcal/mol
reaction energy: -35.0 kcal/mol

reactant: C=C1PC(=C)S1.SC1=COC1
product: C=C1P[C@H](C[C@@H]2OCC2=S)S1
barrier: 23.9 kcal/mol
reaction energy: -32.5 kcal/mol

reactant: C=C1PC(=C)S1.SC1=COC1
product: C=C1P[C@](C)([C@@H]2OC=C2S)S1
barrier: 35.9 kcal/mol
reaction energy: -30.8 kcal/mol

reactant: C=C1PC(=C)S1.SC1=COC1
product: S[C@]12CO[C@H]1C[C@@]13P[C@@]1(C2)S3
barrier: 45.7 kcal/mol
reaction energy: -29.9 kcal/mol

---

reactant: CC1=CO[C@H]1[C@H](C)N
product: C/C(C=O)=C\C(C)N
barrier: 26.9 kcal/mol
reaction energy: -25.8 kcal/mol

reactant: CC1=CO[C@H]1[C@H](C)N
product: C/C(C=O)=C/C(C)N
barrier: 30.1 kcal/mol
reaction energy: -23.5 kcal/mol

reactant: CC1=CO[C@H]1[C@H](C)N
product: CC1=COC1.CC=N
barrier: 56.4 kcal/mol
reaction energy: 23.0 kcal/mol

reactant: CC1=CO[C@H]1[C@H](C)N
product: C=CN.CC1=COC1
barrier: 66.3 kcal/mol
reaction energy: 26.0 kcal/mol

reactant: CC1=CO[C@H]1[C@H](C)N
product: C#CC.CC(N)C=O
barrier: 74.4 kcal/mol
reaction energy: 14.6 kcal/mol